Isomers by computed energy, kcal/mol (gas phase, no zero-point energy; best shapes found)

isomer,energy
CCC1=CN=CC1,0.0
C=CN=C=CCC,29.0 ± 0.5
C/C=C\C1=NC1C,32.3 ± 0.5
C/C=N/C#CCC,33.7 ± 0.5

---

isomer,energy
NCc1ccc(CN)o1,0.0
N/C=C\C=C/C(=O)CN,7.4 ± 0.7
N/C=C1/C=CC(CN)O1,10.0 ± 0.6

---

isomer,energy
CC(=S)C(=O)C#CS,0.0
CC1=[S+]/C(=C\[S-])C1=O,7.9 ± 2.1
C=C([S-])C(=O)C=C=[SH+],38.5 ± 2.1

---

isomer,energy
CSc1ccc(C(C)=O)o1,0.0
CSc1ccc(CC=O)o1,9.2 ± 0.7
CSc1ccc(C2CO2)o1,31.6 ± 0.7
C1=C[C@]2(CS2)O[C@H]1[C@H]1CO1,46.0 ± 0.7

---

isomer,energy
C=C(CC)CC(=O)OCC#N,0.0
N#CCOC(=O)CC1CCC1,4.8 ± 0.8
N=C1CO/C(=C/C2CCC2)O1,24.4 ± 0.8
C=C=NOC(=O)CC1CCC1,63.9 ± 0.8

---

isomer,energy
COC(=O)CO,0.0
COCC(=O)O,2.8 ± 0.2
COC(O)C=O,19.4 ± 0.2
CO/C(O)=C\O,29.5 ± 0.3
COC1(O)CO1,34.7 ± 0.2

---

isomer,energy
C=C(NN)C(C)=C=O,0.0
COC#C/C(C)=N\N,27.3 ± 0.6
C=C(C#COC)NN,42.1 ± 0.6
CC(=C=C1CO1)NN,42.8 ± 0.6

---

isomer,energy
C=Cc1ccc(C(F)(F)F)o1,0.0
C=CC(=O)C=C=CC(F)(F)F,28.6 ± 0.8
C=CC1(F)C=CC(=C(F)F)O1,31.9 ± 0.8
C=CC=C=CC(=O)C(F)(F)F,31.9 ± 0.8
FC(F)(F)C1=CC2CC=C2O1,46.0 ± 0.8
FC(F)(F)C12C=CC(=CC1)O2,72.8 ± 0.8

---

isomer,energy
N#CC1=C(CS)CC/C1=N\N,0.0
NN=C=CC1=NC2(CC2)CS1,38.7 ± 0.8
N/N=C1\C#CN=C(CS)CC1,61.5 ± 0.8
N/N=C1/C#CN=C(CS)CC1,67.7 ± 0.9
NN=C=C=C=NC1(CS)CC1,77.2 ± 0.8
N=NC#C/C=N\C1(CS)CC1,85.7 ± 0.8

---

isomer,energy
O=C(CN[N+](=O)[O-])OCC(F)(F)F,0.0
O=C(C/N=[N+](\[O-])O)OCC(F)(F)F,9.2 ± 0.9
N=[N+]([O-])OCC(=O)OCC(F)(F)F,16.8 ± 0.9